Computed reactions, easiest found (electronic energies, gas phase; relative to the pair in contact; products in contact)

Reactant: C=[O+]C.CS(=O)CC(=O)F
Product: COCF.CS(=O)CC#[O+]
Barrier: 85 ± 3 kJ/mol
Reaction energy: +67 ± 3 kJ/mol

Reactant: C=[O+]C.CS(=O)CC(=O)F
Product: COCO/C(F)=C\[S+](C)O
Barrier: 180 ± 3 kJ/mol
Reaction energy: -6 ± 3 kJ/mol

Reactant: C=[O+]C.CS(=O)CC(=O)F
Product: C=O.CF.CS(=O)CC#[O+]
Barrier: 310 ± 3 kJ/mol
Reaction energy: +110 ± 3 kJ/mol

Reactant: C=[O+]C.CC(=O)OCC(=O)F
Product: COCOC1(F)COC(C)=[O+]1
Barrier: 13 ± 3 kJ/mol
Reaction energy: -23 ± 3 kJ/mol

Reactant: C=[O+]C.CC(=O)OCC(=O)F
Product: COC[O+](CC(=O)F)C(C)=O
Barrier: 82 ± 3 kJ/mol
Reaction energy: +69 ± 3 kJ/mol

Reactant: C=[O+]C.CC(=O)OCC(=O)F
Product: C=[O+]COC(F)COC(C)=O
Barrier: 152 ± 3 kJ/mol
Reaction energy: +49 ± 3 kJ/mol

Reactant: C=[O+]C.CC(=O)OCC(=O)F
Product: C=O.COC1(F)COC(C)=[O+]1
Barrier: 227 ± 3 kJ/mol
Reaction energy: +15 ± 3 kJ/mol

Reactant: N#CCCC(=O)F.[BH4-]
Product: N#CCCC=O.[BH3-]F
Barrier: 98 ± 2 kJ/mol
Reaction energy: -104 ± 2 kJ/mol

Reactant: N#CCCC(=O)F.[BH4-]
Product: B.CCC#N.[C-]#[O+].[F-]
Barrier: 255 ± 2 kJ/mol
Reaction energy: +119 ± 2 kJ/mol

Reactant: N#CCCC(=O)F.[BH4-]
Product: C=CC#N.F.[BH4-].[C-]#[O+]
Barrier: 286 ± 2 kJ/mol
Reaction energy: +80 ± 2 kJ/mol

Reactant: N#CCCC(=O)F.[BH4-]
Product: BN=[C-]CCC(=O)F.[H][H]
Barrier: 340 ± 2 kJ/mol
Reaction energy: +121 ± 3 kJ/mol

Reactant: N#CCCC(=O)F.[BH4-]
Product: B/N=[C-]/CCC(=O)F.[H][H]
Barrier: 341 ± 2 kJ/mol
Reaction energy: +121 ± 3 kJ/mol

Reactant: N#CCCC(=O)F.[BH4-]
Product: BF.N#CCC[C-]=O.[H][H]
Barrier: 390 ± 9 kJ/mol
Reaction energy: +178 ± 3 kJ/mol

Reactant: CC(=O)F.O=P([O-])(O)O
Product: C=C([O-])F.O=P(O)(O)O
Barrier: 55 ± 3 kJ/mol
Reaction energy: +43 ± 3 kJ/mol

Reactant: CC(=O)F.O=P([O-])(O)O
Product: CC(=O)OP(=O)([O-])O.F
Barrier: 142 ± 3 kJ/mol
Reaction energy: -71 ± 3 kJ/mol

Reactant: CC(=O)F.O=P([O-])(O)O
Product: CC(O)(F)OP(=O)([O-])O
Barrier: 175 ± 3 kJ/mol
Reaction energy: -23 ± 3 kJ/mol

Reactant: CC(=O)F.O=P([O-])(O)O
Product: COP(=O)([O-])O.O=CF
Barrier: 280 ± 3 kJ/mol
Reaction energy: +81 ± 3 kJ/mol

Reactant: CC(=O)F.O=P([O-])(O)O
Product: COP(=O)(O)O.[C-]#[O+].[F-]
Barrier: 282 ± 3 kJ/mol
Reaction energy: +217 ± 3 kJ/mol